Lowest calculated barriers found (gas phase, electronic energies; relative to separate molecules; products apart, ions in contact; closed-shell steps only; from a machine-learned potential)

{"reactant": "C=C=C(CC)C(CN)NC", "reactions_kcal_mol": [{"product": "C=C/C(=C/NC)CC.C=N", "reaction_energy": 3.9, "barrier": 51.2, "error": 0.7}, {"product": "C=C=C(CC)CNC.C=N", "reaction_energy": 23.1, "barrier": 99.5, "error": 0.7}]}

---

{"reactant": "CCC1=CNBC1=N", "reactions_kcal_mol": [{"product": "C/C=C1/C=[NH+][BH-]=C1N", "reaction_energy": 30.8, "barrier": 62.1, "error": 2.1, "type": "[1,4] hydrogen shift"}, {"product": "CC/C(C=N)=C1/BN1", "reaction_energy": 42.2, "barrier": 69.4, "error": 0.6, "type": "[1,5] shift of a group"}, {"product": "CCc1c[nH]bc1N", "reaction_energy": 56.3, "barrier": 89.4, "error": 2.1, "type": "[1,3] hydrogen shift"}, {"product": "CCC1C=NBC1=N", "reaction_energy": 23.2, "barrier": 90.2, "error": 0.6}, {"product": "CC/C=C/NBC#N", "reaction_energy": -11.3, "barrier": 91.9, "error": 0.6}, {"product": "CCC1=C([NH-])B=[NH+]C1", "reaction_energy": 65.2, "barrier": 111.3, "error": 2.1, "type": "hydrogen shift"}]}

---

{"reactant": "CC1(C)COC(Br)=C1N", "reactions_kcal_mol": [{"product": "CC1(C)CC1(N)C(=O)Br", "reaction_energy": -5.9, "barrier": 46.2, "error": 2.1, "type": "[1,3] shift of a group"}, {"product": "Br.CC1(C)CO[C]C1=N", "reaction_energy": 54.2, "barrier": 59.6, "error": 0.7, "type": "loss of hydrogen bromide"}, {"product": "CC1(C)COC(Br)C1=N", "reaction_energy": -7.5, "barrier": 68.3, "error": 0.6, "type": "[1,3] hydrogen shift"}, {"product": "CC1(C)C=[O+]C=C1N.[Br-]", "reaction_energy": 33.9, "barrier": 86.6, "error": 0.6, "type": "loss of bromide"}, {"product": "CC(C)COC(Br)=C=N", "reaction_energy": 31.7, "barrier": 108.3, "error": 0.6}]}

---

{"reactant": "C=C1N(C)CNC(=O)N1N", "reactions_kcal_mol": [{"product": "C=C1N(C)CN=C(O)N1N", "reaction_energy": 14.0, "barrier": 47.9, "error": 0.7, "type": "[1,3] hydrogen shift"}, {"product": "C=C1N(N)C([O-])=NC[NH+]1C", "reaction_energy": 37.5, "barrier": 56.1, "error": 0.7, "type": "hydrogen shift"}, {"product": "C=NC(=O)N(N)/C(C)=N/C", "reaction_energy": 16.9, "barrier": 72.3, "error": 0.7}, {"product": "C=C(NN)N(C)CN=C=O", "reaction_energy": 19.0, "barrier": 79.7, "error": 0.7}]}

---

{"reactant": "C=NC#CCl.N=CSCO", "reactions_kcal_mol": [{"product": "OCSC1NCN=C=C1Cl", "reaction_energy": -16.6, "barrier": 16.7, "error": 0.7, "type": "[4+2] cycloaddition"}, {"product": "N=CSCOCN=C=CCl", "reaction_energy": -26.7, "barrier": 43.4, "error": 0.7, "type": "addition"}, {"product": "N=CSCOCNC#CCl", "reaction_energy": -10.9, "barrier": 46.1, "error": 0.7, "type": "addition"}, {"product": "N=CC(Cl)=C=NCSCO", "reaction_energy": -40.0, "barrier": 46.6, "error": 0.8}]}

---

{"reactant": "OC[C@]1(F)[C@H](Cl)PNN1P", "reactions_kcal_mol": [{"product": "OC[C@]1(F)[C@H](Cl)P[NH2+]N1[PH-]", "reaction_energy": 40.9, "barrier": 47.3, "error": 0.7, "type": "[1,3] hydrogen shift"}, {"product": "NP[C@@H](Cl)[C@@](F)(CO)N=P", "reaction_energy": -10.9, "barrier": 53.2, "error": 0.7}, {"product": "Cl.OCC1(F)C=PNN1P", "reaction_energy": 9.8, "barrier": 70.4, "error": 0.7, "type": "loss of hydrogen chloride"}]}

---

{"reactant": "C=C/C(C)=C(/C)C#CNN", "reactions_kcal_mol": [{"product": "CC1=C=C(NN)CC=C1C", "reaction_energy": 0.1, "barrier": 32.7, "error": 0.7, "type": "ring closure (ring of 6)"}, {"product": "C=C(C#CNN)/C(C)=C\\C", "reaction_energy": 3.5, "barrier": 70.7, "error": 2.1, "type": "[1,5] hydrogen shift"}]}

---

{"reactant": "C=C(F)B(CC)C(=O)F", "reactions_kcal_mol": [{"product": "C=C(F)B(F)CC.[C-]#[O+]", "reaction_energy": -28.8, "barrier": 7.1, "error": 0.6, "type": "loss of carbon monoxide"}, {"product": "C#CB(CC)C(=O)F.F", "reaction_energy": 21.1, "barrier": 72.8, "error": 0.6, "type": "loss of hydrogen fluoride"}]}